C#CN(C)C with 10 partners: lowest calculated barriers found (electronic energies, gas phase; relative to separate molecules; ±0.5 kcal/mol)

hydrogen bromide: C=C(Br)N(C)C, barrier -0.9 kcal/mol, ΔE -36.6 kcal/mol
phosphaethene: C[N+]1(C)[C-]=CCP1, barrier 10.1 kcal/mol, ΔE -15.3 kcal/mol
vinyl alcohol: C=C(CC=O)N(C)C, barrier 18.4 kcal/mol, ΔE -51.6 kcal/mol
hydrogen cyanide: C=C(C#N)N(C)C, barrier 23.1 kcal/mol, ΔE -47.9 kcal/mol
methanethiol: CSC[C]N(C)C, barrier 25.9 kcal/mol, ΔE -7.9 kcal/mol
dimethylamine: CN(C)/[C-]=C/[NH+](C)C, barrier 28.4 kcal/mol, ΔE 14.3 kcal/mol
hydroxyborane: BOC(=C)N(C)C, barrier 28.5 kcal/mol, ΔE -34.9 kcal/mol
furan: CN(C)C1=C[C@H]2C=C[C@@H]1O2, barrier 28.6 kcal/mol, ΔE -18.5 kcal/mol
silane: CN(C)[C]C[SiH3], barrier 32.9 kcal/mol, ΔE -19.2 kcal/mol
aniline: CN(C)C1=C[C@H]2C=C[C@@H]1C=C2N, barrier 40.1 kcal/mol, ΔE -9.7 kcal/mol